Calculated relative energies of isomers, kcal/mol (gas phase, electronic energies; best shapes found; ±0.4 kcal/mol)

CC(=C=C=O)C1CCC1 < CC(C#CO)=C1CCC1 < C/C1=C\CCCOC#C1
0.0, 17.7, 61.1

---

COC(=O)/C=C(\CO)C(C)=O < COOC(C)=C=CC(=O)OC < COOC(C)=C=C=C(O)OC
0.0, 90.9, 126.4